Isomers by computed energy, eV (electronic energies, gas phase; best shapes found; from a machine-learned potential)

C=C[SiH](OC)C(=C)C < CC[Si]1(OC)C=C1C < C=C(C)[Si]1(CC)CO1 < C=C(C)[Si]1(OC)CC1 < C=C[Si](OC)=C(C)C
0.00, 0.30 ± 0.03, 0.37 ± 0.03, 0.44 ± 0.03, 1.00 ± 0.03

---

CC(C)=C=C1COC1=N < CC(C)=C=CCOC#N < CC(C)C#CCOC#N
0.00, 0.03 ± 0.03, 0.24 ± 0.03

---

NNC1=NC(N)=NC1 < NNc1c[nH]c(N)n1 < N=C1N=C(NN)CN1 < NNC1=NC(N)N=C1 < N=c1[nH]cc(NN)[nH]1 < NNc1cnc([NH3+])[n-]1 < N[N-]c1c[nH]c(N)[nH+]1 < N=C1[N-]C(NN)=C[NH2+]1
0.00, 0.16 ± 0.02, 0.19 ± 0.02, 0.69 ± 0.02, 0.75 ± 0.02, 1.62 ± 0.02, 1.63 ± 0.02, 1.84 ± 0.02

---

CCOC(C)=C=N < CCOC1(C)C=N1 < C/C=[O+]/[C-](C)C=N
0.00, 0.37 ± 0.02, 0.98 ± 0.09